Lowest calculated barriers found (electronic energies, gas phase; reactants and products apart; closed-shell steps only)

product, barrier, reaction energy (kcal/mol)

CC#C[C@]1(Cl)C[C@H]1F
C=C=C=C(Cl)C(C)F	68.8 ± 0.6	-4.5 ± 0.6
C=C=C=C1CC1F.Cl	69.8 ± 0.6	34.4 ± 0.6
C=C=C=C(Cl)CCF	74.5 ± 2.1	-3.0 ± 0.6
CC#CC1(Cl)C=C1.F	78.4 ± 0.6	29.5 ± 0.6
C=C(F)C(Cl)=C=CC	80.5 ± 0.6	-13.1 ± 0.6
CCCOCCC
C=CC.CCCO	73.3 ± 0.3	16.6 ± 0.3
CCC.CCC=O	88.7 ± 0.3	3.2 ± 0.3
C=C.CCCOC	88.8 ± 0.3	28.5 ± 0.3
CCCCCCO	111.4 ± 2.0	-6.1 ± 0.3
C=CC(Cl)(OC)C(=C)NC
C=C(NC)/C(Cl)=C/C.C=O	48.3 ± 0.7	8.2 ± 0.7
C=C(NC)/C(Cl)=C\C.C=O	52.9 ± 0.7	9.3 ± 0.7
C/N=C1\C[C@H](C)[C@@]1(Cl)OC	59.3 ± 2.1	-4.6 ± 0.7
C/N=C1\C[C@H](C)[C@]1(Cl)OC	60.9 ± 2.1	-4.0 ± 0.7
C#C.CN/C(C)=C(\Cl)OC	70.8 ± 0.7	40.7 ± 0.7
C=C=C(Cl)C(=C)NC.CO	80.3 ± 0.7	30.0 ± 0.7
C=CC1(Cl)OCC[C-]1[NH2+]C	83.6 ± 0.7	42.5 ± 0.7
C=C=NC.C=CC(Cl)OC	113.3 ± 0.7	28.5 ± 0.7
CC(C)CSN.S[C-]1C2O[S+]12
CC(C)CSN/C=C(/S)SO	58.7 ± 0.8	-34.7 ± 0.8